Computed reactions, easiest found (gas phase, no zero-point energy; reactants and products apart; closed-shell steps only)

Reactions of OC1COCN1S
- O=CCOCNS: Ea = 45.9 ± 0.5 kcal/mol, energy change 9.4 ± 0.5 kcal/mol
- O[C@@H]1CO[C@H](S)N1: Ea = 75.4 ± 0.6 kcal/mol, energy change -12.0 ± 0.5 kcal/mol
- O=C1COCN1S.[H][H]: Ea = 84.1 ± 0.6 kcal/mol, energy change 13.0 ± 0.5 kcal/mol
- COCN(S)C=O: Ea = 90.6 ± 0.5 kcal/mol, energy change -4.2 ± 0.5 kcal/mol

---

Reactions of CC1CON(O)C1
- CC(CO)CN=O: Ea = 40.8 ± 0.5 kcal/mol, energy change -9.3 ± 0.5 kcal/mol
- CC1C=NOC1.O: Ea = 49.8 ± 0.5 kcal/mol, energy change -23.4 ± 0.5 kcal/mol
- CC(C=N)C=O.O: Ea = 66.9 ± 0.5 kcal/mol, energy change -46.6 ± 0.5 kcal/mol
- C[C@@H]1CON[C@@H]1O: Ea = 79.5 ± 0.5 kcal/mol, energy change -25.2 ± 0.5 kcal/mol
- CC(C)CON=O: Ea = 97.4 ± 0.5 kcal/mol, energy change -7.1 ± 0.5 kcal/mol

---

Reactions of COC[SiH3].O=CC(F)CO
- COC[SiH2]OCC(F)CO: Ea = 32.3 ± 0.7 kcal/mol, energy change -46.2 ± 0.7 kcal/mol
- COC[SiH2]OCC(F)C=O.[H][H]: Ea = 42.4 ± 0.7 kcal/mol, energy change -16.4 ± 0.7 kcal/mol
- COC[C@@H](O[SiH3])[C@@H](F)CO: Ea = 51.3 ± 0.7 kcal/mol, energy change -44.1 ± 0.7 kcal/mol
- COC.O=CC(F)([SiH3])CO: Ea = 79.0 ± 0.7 kcal/mol, energy change -0.8 ± 0.7 kcal/mol

---

Reactions of CCC(N)C(Cl)(Cl)CO
- CCC(N)/C(Cl)=C\O.Cl: Ea = 52.3 ± 0.6 kcal/mol, energy change 12.7 ± 0.6 kcal/mol
- CC/C(N)=C(/Cl)CO.Cl: Ea = 52.6 ± 0.6 kcal/mol, energy change 12.0 ± 0.6 kcal/mol
- CC[C@@H](N)[C@@](O)(Cl)CCl: Ea = 66.4 ± 0.6 kcal/mol, energy change -6.7 ± 0.6 kcal/mol
- CCC=N.OCC(Cl)Cl: Ea = 74.6 ± 0.6 kcal/mol, energy change 22.3 ± 0.6 kcal/mol
- C/C=C\C(Cl)(Cl)CO.N: Ea = 78.8 ± 0.6 kcal/mol, energy change 19.6 ± 0.6 kcal/mol
- CCC(N)C(Cl)(Cl)C=O.[H][H]: Ea = 98.6 ± 0.6 kcal/mol, energy change 31.0 ± 0.6 kcal/mol
- C=O.CCC(N)C(Cl)Cl: Ea = 100.3 ± 0.6 kcal/mol, energy change 22.7 ± 0.6 kcal/mol

---

Reactions of CCNCC(C)(CC)CCl
- C.C=NCC(C)(CC)CCl: Ea = 88.3 ± 2.1 kcal/mol, energy change 15.8 ± 0.7 kcal/mol

---

Reactions of C=C=CC#CO.CC(O)=C=N
- C=C=CC(=C=O)C(=N)C(C)O: Ea = 11.8 ± 0.8 kcal/mol, energy change -75.4 ± 0.8 kcal/mol
- C=CC(C#CO)C(=N)C(C)=O: Ea = 21.8 ± 0.8 kcal/mol, energy change -63.0 ± 0.8 kcal/mol

---

Reactions of CC#CC(NCC)C(=O)SC
- C=C=[C-]C([NH2+]CC)C(=O)SC: Ea = 55.6 ± 0.8 kcal/mol, energy change 46.7 ± 0.8 kcal/mol
- CCNC1=C=C(C)OC1SC: Ea = 66.5 ± 0.8 kcal/mol, energy change 18.8 ± 0.8 kcal/mol
- CC#C/C(NCC)=C(/O)SC: Ea = 69.5 ± 0.8 kcal/mol, energy change 8.8 ± 0.8 kcal/mol
- C#CC.CC/N=C/C(=O)SC: Ea = 81.7 ± 0.8 kcal/mol, energy change 18.0 ± 0.8 kcal/mol

---

Reactions of C#C/C(F)=N\C(C)OC
- C=C=C(F)/N=C(\C)OC: Ea = 36.1 ± 0.6 kcal/mol, energy change -7.8 ± 0.6 kcal/mol
- C/C=N/C(F)=C=COC: Ea = 47.4 ± 0.7 kcal/mol, energy change 2.2 ± 0.6 kcal/mol
- C/C=N\C(F)=C=COC: Ea = 48.9 ± 0.6 kcal/mol, energy change 5.3 ± 0.6 kcal/mol
- COC(C)N=C=C=CF: Ea = 67.5 ± 0.7 kcal/mol, energy change 10.5 ± 0.6 kcal/mol
- C#CC(=N)F.C=COC: Ea = 68.3 ± 0.7 kcal/mol, energy change 21.0 ± 0.6 kcal/mol
- CC=C=C(F)/N=C\OC: Ea = 80.4 ± 0.7 kcal/mol, energy change 0.5 ± 0.6 kcal/mol

---

Reactions of CC1=NNC1F
- C/C(=C\F)N=N: Ea = 29.1 ± 0.4 kcal/mol, energy change 0.2 ± 0.4 kcal/mol
- CC#N.N=CF: Ea = 39.0 ± 2.1 kcal/mol, energy change -30.8 ± 0.4 kcal/mol
- CC1N=[NH+][C-]1F: Ea = 60.3 ± 0.5 kcal/mol, energy change 34.0 ± 0.4 kcal/mol
- CC1=NN=C1.F: Ea = 68.1 ± 0.5 kcal/mol, energy change 35.2 ± 0.5 kcal/mol

---

Reactions of C#CC#CNC.FC1C=NCO1
- C#CC(=C=NC)[C@@H]1NCO[C@H]1F: Ea = 17.9 ± 0.8 kcal/mol, energy change -29.6 ± 0.8 kcal/mol
- CNC#C/C=C/[C@@H]1N=CO[C@H]1F: Ea = 28.4 ± 0.8 kcal/mol, energy change -43.8 ± 0.8 kcal/mol
- CNC1=C=C=C[C@@H]2[C@@H](F)OCN12: Ea = 28.9 ± 0.8 kcal/mol, energy change -2.9 ± 0.8 kcal/mol
- CNC1=C=C=CN2CO[C@@H](F)[C@H]12: Ea = 29.5 ± 0.8 kcal/mol, energy change 0.2 ± 0.8 kcal/mol
- C=C(C#CNC)[C@@H]1N=CO[C@H]1F: Ea = 32.8 ± 0.8 kcal/mol, energy change -44.8 ± 0.8 kcal/mol

---

Reactions of C=CC(C)/C(O)=C(\F)CF
- C[C@@H]1CC[C@](F)(CF)C1=O: Ea = 60.2 ± 2.1 kcal/mol, energy change -31.5 ± 0.7 kcal/mol
- C[C@@H]1CC[C@@](F)(CF)C1=O: Ea = 62.0 ± 2.1 kcal/mol, energy change -32.2 ± 0.7 kcal/mol
- CC1(/C(O)=C(\F)CF)CC1: Ea = 70.4 ± 0.7 kcal/mol, energy change 4.4 ± 0.7 kcal/mol
- CC1=CC[C@@](F)(CF)[C@H]1O: Ea = 71.8 ± 0.7 kcal/mol, energy change -23.9 ± 0.7 kcal/mol

---

Reactions of CC(N)=C=C(C)C=O
- CC(=N)C1=C(C)C1O: Ea = 43.5 ± 0.6 kcal/mol, energy change 21.9 ± 0.6 kcal/mol
- CC(=N)/C=C(\C)C=O: Ea = 51.0 ± 0.6 kcal/mol, energy change -14.8 ± 0.6 kcal/mol
- CC(=N)/C=C(/C)C=O: Ea = 52.4 ± 0.6 kcal/mol, energy change -13.1 ± 0.6 kcal/mol
- C=C(N)C1=C(C)C1O: Ea = 55.1 ± 0.6 kcal/mol, energy change 24.1 ± 0.6 kcal/mol
- C=C(N)/C=C(/C)C=O: Ea = 57.1 ± 0.6 kcal/mol, energy change -10.4 ± 0.6 kcal/mol